Calculated start, saddle point and product (electronic energies, gas phase; ±0.5 kcal/mol)

[BH3-][O+]=C=NCCC → BO/C=N/CCC ([1,3] hydrogen shift)

Start (Å)
C 0.701 -1.334 1.202
N 1.404 -0.203 0.643
C 1.533 0.510 -0.287
O 1.764 1.284 -1.164
C -0.806 -1.137 1.162
C -1.369 -1.073 -0.249
H 1.049 -1.453 2.224
H 0.989 -2.222 0.637
H -1.247 -1.977 1.701
H -1.058 -0.233 1.716
H -1.125 -1.979 -0.805
H -2.452 -0.977 -0.222
H -0.984 -0.216 -0.802
B 0.498 2.585 -1.431
H 1.131 3.545 -1.116
H -0.339 2.207 -0.657
H 0.283 2.407 -2.590

Saddle point (Å), 12.3 kcal/mol above the start
C 0.618 -1.227 1.010
N 1.547 -0.437 0.226
C 1.513 0.649 -0.302
O 2.080 1.539 -0.961
C -0.849 -0.856 0.856
C -1.387 -1.089 -0.547
H 0.928 -1.140 2.050
H 0.772 -2.264 0.714
H -1.399 -1.471 1.570
H -1.006 0.179 1.162
H -1.272 -2.133 -0.835
H -2.445 -0.839 -0.601
H -0.868 -0.478 -1.285
B 0.684 2.309 -0.857
H 0.790 3.274 -0.170
H 0.126 1.391 -0.150
H 0.142 2.329 -1.916

Product (Å), -28.5 kcal/mol from the start
C 0.635 -1.198 1.024
N 1.423 -0.115 0.449
C 0.851 0.909 0.015
O 1.613 1.927 -0.504
C -0.872 -1.216 0.798
C -1.263 -1.473 -0.654
H 0.850 -1.195 2.094
H 1.064 -2.123 0.636
H -1.281 -2.013 1.422
H -1.326 -0.292 1.163
H -0.846 -2.421 -0.993
H -2.344 -1.522 -0.769
H -0.892 -0.698 -1.323
B 1.019 3.040 -0.991
H 1.733 3.876 -1.434
H -0.219 1.113 -0.010
H -0.171 3.137 -0.962

Changing bonds at start, saddle and product (Å; atoms numbered as listed): B14–H16 1.20, 1.29, 2.49; C3–H16 2.55, 1.58, 1.09


C[C@H]1C[C@H](SS)C1=O → CC1CC2S(=S)C12O

Start (Å)
C 0.575 1.506 -1.663
C 0.476 0.277 -0.786
C 1.040 0.335 0.662
C -0.287 -0.239 1.225
S -0.084 -2.017 1.513
S -1.991 -2.622 1.908
C -0.893 -0.008 -0.161
O -2.016 0.020 -0.575
H -0.037 1.388 -2.556
H 0.225 2.390 -1.129
H 1.605 1.679 -1.972
H 0.829 -0.612 -1.310
H 1.205 1.357 0.999
H 1.933 -0.257 0.858
H -0.758 0.236 2.082
H -2.433 -2.731 0.646

Saddle point (Å), 21.6 kcal/mol above the start
C 0.333 1.404 -1.553
C 0.519 0.125 -0.750
C 1.151 0.313 0.667
C -0.151 -0.205 1.318
S -0.093 -2.042 1.317
S -2.028 -2.520 1.581
C -0.735 -0.305 -0.031
O -1.907 -0.576 -0.445
H -0.288 1.222 -2.428
H -0.145 2.176 -0.950
H 1.301 1.779 -1.885
H 0.976 -0.652 -1.359
H 1.342 1.357 0.903
H 2.039 -0.279 0.877
H -0.619 0.203 2.207
H -2.305 -1.299 0.273

Product (Å), 20.6 kcal/mol from the start
C 0.306 1.324 -1.534
C 0.568 0.068 -0.721
C 1.178 0.341 0.693
C -0.123 -0.146 1.347
S -0.173 -1.977 1.128
S -2.002 -2.525 1.665
C -0.671 -0.426 -0.004
O -1.895 -0.495 -0.493
H -0.307 1.098 -2.404
H -0.219 2.068 -0.935
H 1.246 1.755 -1.873
H 1.081 -0.684 -1.316
H 1.345 1.402 0.866
H 2.074 -0.219 0.953
H -0.608 0.207 2.246
H -2.411 -1.087 0.123

Bond lengths, start to saddle to product (Å; atoms in order): S6–H16 1.34, 1.81, 2.15; S5–C7 2.74, 2.29, 1.98; O8–H16 3.04, 1.09, 1.00